Loss of formaldehyde, calculated (gas phase, no zero-point energy; products apart; closed-shell steps only; from a machine-learned potential)

barrier, reaction energy in kJ/mol
COC(O)(C=N)N=O>>C=O.N=C/C(O)=N/O  174 ± 2  -41 ± 2
COC(C)(CN)/C(S)=C/Br>>C/C(CN)=C(\S)CBr.C=O  225 ± 3  +44 ± 3
C/C=C/C(C)CN(C)OC>>C/C=C/C(C)CNC.C=O  240 ± 9  -66 ± 3
C#CC(=C=C(N)OC)ONC>>C#CC(C#CN)ONC.C=O  257 ± 3  +110 ± 3
CC(=O)C(N)OCCO>>C=O.[CH2-][OH+]C(N)C(C)=O  392 ± 3  +418 ± 3
C=CC(C)(Br)C(=S)CO>>C=CC(C)(Br)C=S.C=O  403 ± 3  +93 ± 3